Isomers by computed energy, kcal/mol (electronic energies, gas phase; best shapes found; ±0.5 kcal/mol)

isomer,energy
CC1=C[C@H](N)[C@@H](F)O1,0.0
CC(=O)C/C(N)=C\F,5.2
C=C(C)OC(F)C=N,19.9

isomer,energy
BrC1COCO1,0.0
O=CCOCBr,5.0
OCO/C=C/Br,10.1